Computed reactions, easiest found (electronic energies, gas phase; reactants and products apart; closed-shell steps only; from a machine-learned potential)

reaction, reaction energy, barrier (kcal/mol)
C=C/C=C(/COC)C(N)O >> C=C/C=C(\C=O)COC.N  6.3 ± 0.7  42.3 ± 0.7
C=C/C=C(/COC)C(N)O >> C=CCC(=C)C(N)O.C=O  12.5 ± 0.7  48.3 ± 0.7
C=C/C=C(/COC)C(N)O >> C/C=C\[C@]1(COC)O[C@H]1N  11.5 ± 0.7  66.6 ± 0.7
CC=C=C(N)C(C)(CC)NC >> C.C#CC(=N)C(C)(CC)NC  19.5 ± 0.8  86.1 ± 0.8
CC=C=C(N)C(C)(CC)NC >> CC[C@]1(NC)C[C@H](C)C=C1N  -30.7 ± 0.8  99.8 ± 0.8
CC=C=C(N)C(C)(CC)NC >> CC.CC=C=C(N)/C(C)=N\C  16.2 ± 0.8  106.6 ± 0.8
C=C(C)C#CS.FC(F)=S >> C=C(C#CS)CC(F)(F)S  -19.4 ± 0.7  19.4 ± 0.7
C=C(C)C#CS.FC(F)=S >> CC1=C=C(S)SC(F)(F)C1  -21.1 ± 0.7  20.2 ± 0.7
C=C(C)C#CS.FC(F)=S >> C=C(C)C(=C=S)C(F)(F)S  -31.2 ± 0.7  21.2 ± 0.7
C=C(C)C#CS.FC(F)=S >> CC1=C=C(S)C(F)(F)SC1  -17.2 ± 0.7  23.7 ± 0.7
C=C(C)C#CS.FC(F)=S >> C=C(C)C(=C=S)SC(F)F  -30.9 ± 0.7  25.6 ± 0.7
C=C(C)C#CS.FC(F)=S >> C=C(C)C#CSC(F)(F)S  -13.3 ± 0.7  30.5 ± 0.7
C=C(C)C#CS.FC(F)=S >> C=C(C)/C(F)=C(\S)C(F)=S  -32.9 ± 0.7  33.8 ± 0.7
CN=C=C=C(C)N(C)N >> C=[N+](N)C(C)=C=C[N-]C  37.5 ± 0.6  48.1 ± 0.6
CN=C=C=C(C)N(C)N >> CNC#C[C-](C)[N+](C)=N  11.2 ± 0.6  49.9 ± 0.6
CN=C=C=C(C)N(C)N >> C=NC(C)=C=C=NC.N  -3.2 ± 0.6  69.8 ± 0.6
N=C=C=CO.NC1CN1N >> NC#CC=O.NC1CN1N  -5.4 ± 0.7  2.8 ± 0.8
C=C/C(=C\CCN)CC >> CCC(=CCC=N)CC  -4.4 ± 0.6  47.1 ± 0.7
C=C/C(=C\CCN)CC >> CCC1=CCC1CCN  7.9 ± 0.6  49.4 ± 0.7
C=C/C(=C\CCN)CC >> C/C=C(/C=C/CN)CC  -2.8 ± 0.6  69.3 ± 0.7
C=C/C(=C\CCN)CC >> C=C.CC=C=CCCN  39.5 ± 0.7  71.5 ± 0.6
C=C/C(=C\CCN)CC >> C=CC1(CCCN)CC1  9.1 ± 0.6  76.4 ± 2.1
BC.COc1ccc(-c2ccccn2)cc1 >> CBC1C=CCN=C1c1ccc(OC)cc1  -3.4 ± 1.1  29.1 ± 1.2
C#C[C@H](C)[C@@H](SC)[C@@H](C)CO >> CS[C@@H]1[C@@H](C)C=COC[C@@H]1C  -24.3 ± 0.8  81.1 ± 0.8